Computed reactant, transition state and product (electronic energies, gas phase; from a machine-learned potential, ±0.4 kcal/mol)

CC1C[SiH2]CO1 → C=CC[SiH2]CO

Reactant (Å):
C 0.86 1.51 -0.42
C -0.47 0.79 -0.53
C -1.01 0.37 0.85
Si -0.21 -1.32 1.08
C 0.34 -1.42 -0.72
O -0.38 -0.36 -1.37
H 0.74 2.46 0.10
H 1.27 1.69 -1.41
H 1.59 0.92 0.15
H -1.18 1.44 -1.04
H -2.09 0.26 0.82
H -0.76 1.09 1.62
H 0.91 -1.33 2.05
H -1.18 -2.37 1.47
H 1.42 -1.29 -0.84
H 0.06 -2.34 -1.23

Transition state (Å), 63.8 kcal/mol above it:
C 0.21 1.95 -0.60
C -0.71 1.02 -0.06
C -0.50 0.30 1.21
Si -0.26 -1.54 0.82
C 0.86 -1.38 -0.69
O 0.14 -0.40 -1.40
H -0.17 2.67 -1.31
H 0.57 0.89 -1.27
H 1.01 2.29 0.04
H -1.68 0.91 -0.53
H -1.40 0.39 1.83
H 0.35 0.69 1.76
H 0.23 -2.28 2.00
H -1.56 -2.10 0.42
H 1.86 -1.04 -0.40
H 0.97 -2.31 -1.25

Product (Å), at 10.5 kcal/mol:
C -0.06 2.22 -0.32
C -0.86 1.29 0.20
C -0.48 0.34 1.29
Si -0.26 -1.42 0.66
C 1.01 -1.44 -0.74
O 0.53 -0.76 -1.91
H -0.39 2.87 -1.12
H 0.32 0.14 -1.66
H 0.94 2.38 0.07
H -1.86 1.17 -0.22
H -1.25 0.33 2.07
H 0.45 0.66 1.76
H 0.21 -2.27 1.78
H -1.55 -1.93 0.16
H 1.97 -1.02 -0.41
H 1.21 -2.47 -1.04

Changing bonds at start, saddle and product (Å; atoms numbered as listed): C1–H8 1.09, 1.30, 2.51; C2–O6 1.43, 2.14, 3.25; O6–H8 2.64, 1.37, 0.96